Easiest reactions found, calculated (electronic energies, gas phase; reactants and products apart; closed-shell steps only; machine-learned potential)

**O=C=C=C1CC(F)S1**

| product | barrier (eV) | reaction energy (eV) | kind |
|---|---|---|---|
| C=CF.O=C=C=C=S | 2.28 ± 0.03 | +0.27 ± 0.02 | retro-[2+2] cycloaddition |
| [O+]#CC#CCC(F)[S-] | 2.42 ± 0.09 | +2.27 ± 0.09 | ring opening |
| F.O=C=C=C1C=CS1 | 2.72 ± 0.02 | +0.90 ± 0.02 | loss of hydrogen fluoride |
| O=C=C=C(F)CC=S | 2.80 ± 0.03 | +0.29 ± 0.02 |  |
| O=C=CC(=S)/C=C/F | 2.96 ± 0.09 | -0.58 ± 0.02 |  |

* * *

**C=C(CC)C(C)=O**

| product | barrier (eV) | reaction energy (eV) | kind |
|---|---|---|---|
| CCC1=C(C)OC1 | 2.49 ± 0.01 | +1.18 ± 0.01 | ring closure (ring of 4) |
| C=C(O)C(=C)CC | 2.94 ± 0.01 | +0.50 ± 0.01 | [1,3] hydrogen shift |
| CCC1(C)CC1=O | 3.18 ± 0.01 | +1.11 ± 0.01 |  |
| C=C.C=C=C(C)O | 3.32 ± 0.01 | +2.36 ± 0.01 | loss of ethylene |
| C=C1CCC1(C)O | 4.11 ± 0.01 | +0.82 ± 0.01 |  |

* * *

**C=N[C@@]1(CC)C[C@@]1(C)C(C)C**

| product | barrier (eV) | reaction energy (eV) | kind |
|---|---|---|---|
| CCC1=NCCC1(C)C(C)C | 2.10 ± 0.03 | -1.39 ± 0.03 | [1,3] shift of a group |
| C=NC(C)(CC)C(=C)C(C)C | 4.16 ± 0.03 | -0.15 ± 0.03 |  |

* * *

**C[O+](CP(C)C)C(C)(C)C**

| product | barrier (eV) | reaction energy (eV) | kind |
|---|---|---|---|
| CC(C)C[O+](C)CP(C)C | 1.61 ± 0.03 | +0.21 ± 0.03 |  |

* * *

**CC1=C2OC(=O)C(Cl)=CC12**

| product | barrier (eV) | reaction energy (eV) | kind |
|---|---|---|---|
| CC(=C=O)/C=C\C(Cl)=C=O | 0.73 ± 0.03 | -0.73 ± 0.03 |  |
| C[C@@]12C(=O)[C@H]1[C@H]2C(Cl)=C=O | 1.75 ± 0.03 | +0.19 ± 0.03 | [3,3] sigmatropic shift |

* * *

**CB(C)CCS**

| product | barrier (eV) | reaction energy (eV) | kind |
|---|---|---|---|
| C.CB1CCS1 | 1.55 ± 0.02 | -0.19 ± 0.02 | loss of methane |
| CCSB(C)C | 2.28 ± 0.02 | -0.98 ± 0.02 |  |
| C.C/B=C\CS | 2.70 ± 0.02 | +1.95 ± 0.02 | loss of methane |
| C=CB(C)C.S | 2.78 ± 0.02 | +0.84 ± 0.02 | loss of hydrogen sulfide |

* * *

**CB(S)C=O.CC(P)C#N**

| product | barrier (eV) | reaction energy (eV) | kind |
|---|---|---|---|
| CB(S)C(O)N=C=C(C)P | 1.25 ± 0.03 | +0.19 ± 0.03 | addition |

* * *

**CC1(C/C(=N\O)OO)CCC1**

| product | barrier (eV) | reaction energy (eV) | kind |
|---|---|---|---|
| C=C.C=C(C)C/C(=N\O)OO | 2.91 ± 0.09 | +0.99 ± 0.03 | retro-[2+2] cycloaddition |
| C=C(N=O)OO.CC1CCC1 | 3.69 ± 0.03 | +1.99 ± 0.03 |  |

* * *

**CC1(C)SCCON1CS**

| product | barrier (eV) | reaction energy (eV) | kind |
|---|---|---|---|
| CC1(C)SCCO[NH+]1C[S-] | 1.36 ± 0.03 | +1.02 ± 0.03 | [1,3] hydrogen shift |
| C=NC(C)(C)SCCOS | 2.73 ± 0.09 | -0.15 ± 0.03 |  |
| CC(C)(/N=C\S)SCCO | 2.74 ± 0.03 | -1.22 ± 0.03 |  |
| CC(C)(NCS)SCC=O | 3.06 ± 0.03 | -1.38 ± 0.03 |  |
| C=CSC(C)(C)N(O)CS | 3.36 ± 0.03 | +0.48 ± 0.03 |  |
| CN(CS)C1(C)OCCS1 | 3.37 ± 0.03 | -1.24 ± 0.03 |  |

* * *

**C=NC1(C)CCSC1**

| product | barrier (eV) | reaction energy (eV) | kind |
|---|---|---|---|
| C=CC(C)(CS)N=C | 3.27 ± 0.09 | +0.86 ± 0.02 |  |

* * *

**NSC1(N)CCC=C=N1**

| product | barrier (eV) | reaction energy (eV) | kind |
|---|---|---|---|
| N#CCCCC(=N)SN | 0.38 ± 0.03 | -2.18 ± 0.03 |  |
| C=C(N)SN.C=CC#N | 0.52 ± 0.03 | -0.71 ± 0.03 | retro-[4+2] cycloaddition |
| C#C/N=C(\N)SN.C=C | 1.96 ± 0.03 | +0.45 ± 0.03 | retro-[4+2] cycloaddition |

* * *

**NCSC#CCl.O/N=C/C1=CO1**

| product | barrier (eV) | reaction energy (eV) | kind |
|---|---|---|---|
| NC[S+]1[C-]=C(Cl)C2OC21/C=N/O | 0.38 ± 0.04 | -2.30 ± 0.04 | [3+2] cycloaddition |